Ring opening, calculated (electronic energies, gas phase; from a machine-learned potential)

barrier, reaction energy in kcal/mol
C[C@H]1NN[C@H]2C(=S)[C@@]12N>>CC1NNC=C([S-])C1=[NH2+]  5.9 ± 0.6  -26.3 ± 0.6
OC1=CON1>>N=C(O)C=O  18.0 ± 2.0  -75.9 ± 0.4
C[C@]1(NP)C(=O)C(=S)[C@H]1Cl>>C/C(=[NH+]\P)C(Cl)C([S-])=C=O  20.3 ± 0.7  +17.7 ± 0.7
C=C(Br)C1(O)CC(NO)=C=N1>>C=C([C]/N=C(/O)C(=C)Br)NO  21.5 ± 0.8  -6.7 ± 0.8
CC1(O)C(F)=C1S>>C/C(O)=C(\S)[C]F  24.6 ± 0.5  +1.0 ± 0.5
C1NC2ON12>>C1=[NH+]C[N-]O1  27.4 ± 0.3  +6.4 ± 0.4
C=CC1=NC(C)(N)C1=C>>C=C=C(C=C)/N=C(\C)N  31.9 ± 0.6  +2.2 ± 0.6
CN=C=C=C1C(Br)=NC1C>>C/C=N/C(Br)=C=C=C=NC  33.5 ± 0.7  +1.8 ± 0.7
CC#CC1(C)C=C(O)C1>>C=C(O)/C=C(\C)C#CC  34.1 ± 0.4  -9.8 ± 0.4
NCC1=C[C@H](F)[C@@H]1NN>>NCC(/C=C/F)=C/NN  35.9 ± 0.6  -7.4 ± 0.6